Loss of water, calculated (gas phase, electronic energies; products apart; closed-shell steps only; ±0.6 kcal/mol)

(barrier, reaction energy; kcal/mol)
- C=CC(NC)C(O)O → C=CC(C=O)NC.O: 44.4, 14.4
- CC/N=C(/CC)C(C)O → C/C=C(CC)\N=C\C.O: 74.6, 6.7
- CC[SiH2]NC(O)(F)CC → CC[SiH2]/N=C(\F)CC.O: 58.3, 15.4
- C=C(CC(C)(C)O)C(C)Cl → C=C(C=C(C)C)C(C)Cl.O: 70.3, 14.0
- C/C=C(\CN)C(O)O → C/C=C(/C=O)CN.O: 46.3, 7.0
- NOC1OCCN1O → NOC1=NCCO1.O: 67.6, -33.4
- C[C@@H](F)[Si@H]1CN(O)COC1=O → C[C@@H](F)[Si@H]1C=NCOC1=O.O: 58.2, -19.0
- N[C@@H]1CS[C@H]2C[C@@]12/C(O)=N/O → N[C@@H]1CS[C@H]2C[C@@]12N=C=O.O: 41.4, -28.1
- CC(O)N(C)C[SiH3] → C=CN(C)C[SiH3].O: 53.3, 15.5
- C[C@@]1(O)C(=N)C[C@H]1N → CC1=C(N)CC1=N.O: 75.9, 5.2